Calculated reactions, lowest barriers found (gas phase, electronic energies; products apart; from a machine-learned potential, ±0.4 kcal/mol)

C=CC(OC)OCCO

| product | barrier (kcal/mol) | reaction energy (kcal/mol) | kind |
|---|---|---|---|
| C/C=C/OC.O=CCO | 44.6 | 5.5 |  |
| C/C=C\OCCO.C=O | 48.7 | 11.8 | loss of formaldehyde |
| COC1CCOCCO1 | 60.2 | -12.2 |  |
| C=CC(O)OC.C=CO | 75.1 | 10.7 |  |
| C=COC(C=C)OC.O | 76.9 | 11.3 | loss of water |
| C=C1CCOC1OC.O | 100.9 | -8.1 | loss of water |